Calculated reactions, lowest barriers found (electronic energies, gas phase; reactants and products apart; closed-shell steps only)

Reactions of C/C=N/C(C)=C\CC(C)C
- CC/N=C(C)\C=C/C(C)C: activation energy 38.0 ± 0.7 kcal/mol   ΔE = 3.2 ± 0.7 kcal/mol
- CC1=N[C@H](C)[C@@H]1CC(C)C: activation energy 41.5 ± 0.7 kcal/mol   ΔE = 3.6 ± 0.7 kcal/mol

* * *

Reactions of C=C(O)C1C=C1.CC(N)(CS)N1OO1
- C[C@](N)(CSC[C@@H](O)C1C=C1)N1OO1: activation energy 64.6 ± 1.0 kcal/mol   ΔE = -17.1 ± 1.0 kcal/mol
- C[C@](CS)(NC[C@H](O)C1C=C1)N1OO1: activation energy 90.0 ± 1.0 kcal/mol   ΔE = -9.8 ± 1.0 kcal/mol

* * *

Reactions of CN(S)C(=S)OC1(N)CN1C
- C/N=C(/N)CSC(=O)N(C)S: activation energy 37.3 ± 0.8 kcal/mol   ΔE = -36.7 ± 0.8 kcal/mol
- CNCC(=N)OC(=S)N(C)S: activation energy 58.6 ± 0.8 kcal/mol   ΔE = -12.9 ± 0.8 kcal/mol
- C/N=C(\CN)OC(=S)N(C)S: activation energy 82.1 ± 2.2 kcal/mol   ΔE = -9.8 ± 0.8 kcal/mol
- CN(C)C(=N)OC(=S)N(C)S: activation energy 88.4 ± 0.8 kcal/mol   ΔE = -16.0 ± 0.8 kcal/mol

* * *

Reactions of C/C=C(\Cl)CO.C=CC(N)(N)O
- CC(CCC(N)(N)O)/C(Cl)=C\O: activation energy 33.8 ± 0.8 kcal/mol   ΔE = -26.2 ± 0.8 kcal/mol
- C=CC(Cl)(CO)CCC(N)(N)O: activation energy 35.1 ± 0.8 kcal/mol   ΔE = -25.7 ± 0.8 kcal/mol
- C=CC(N)(N)OC(Cl)(CC)CO: activation energy 58.4 ± 0.8 kcal/mol   ΔE = -14.7 ± 0.8 kcal/mol

* * *

Reactions of OCC1(CS)CC=CC1
- OC[C@]12CC[C@H](C1)SC2: activation energy 52.3 ± 2.1 kcal/mol   ΔE = -14.3 ± 0.6 kcal/mol
- O[C@H]1[C@@H]2CC[C@@]1(CS)C2: activation energy 73.8 ± 2.1 kcal/mol   ΔE = 8.6 ± 0.6 kcal/mol
- C=S.OCC1CC=CC1: activation energy 79.0 ± 0.7 kcal/mol   ΔE = 29.5 ± 0.6 kcal/mol
- C=O.SCC1CC=CC1: activation energy 92.0 ± 0.6 kcal/mol   ΔE = 21.6 ± 0.6 kcal/mol

* * *

Reactions of CC#CC(Br)(CS)ON
- Br.CC#C/C(=C/S)ON: activation energy 28.1 ± 0.6 kcal/mol   ΔE = 17.2 ± 0.6 kcal/mol
- Br.C=C=C=C(CS)ON: activation energy 39.5 ± 0.7 kcal/mol   ΔE = 28.4 ± 0.7 kcal/mol
- CC=C=C(Br)CS.N=O: activation energy 48.5 ± 0.7 kcal/mol   ΔE = 27.1 ± 0.6 kcal/mol
- C=S.CC=C=C(Br)ON: activation energy 50.0 ± 0.7 kcal/mol   ΔE = 34.4 ± 0.6 kcal/mol
- CC1SCC(ON)=C1Br: activation energy 56.5 ± 0.6 kcal/mol   ΔE = -29.9 ± 0.6 kcal/mol
- CC1NOC(CS)=C1Br: activation energy 62.4 ± 2.1 kcal/mol   ΔE = -27.1 ± 0.6 kcal/mol